Calculated relative energies of isomers, eV (electronic energies, gas phase; best shapes found; from a machine-learned potential, ±0.02 eV)

CS(=O)(=O)CC=[NH2+] < CS(=O)(O)=CC=[NH2+] < C=S1(=O)CC([NH3+])O1
0.00, 0.29, 2.52